Hydrogen shift, carried by another molecule, calculated (gas phase, no zero-point energy; reactants and products apart; closed-shell steps only; ±3 kJ/mol)

reaction energy in kJ/mol
C#[N+][O-].C[Si](C)(Cl)CCC#N → C[Si](C)(Cl)CCC#N.[C-]#[N+]O: 61
C#[N+][O-].CSC[Si](C)(C)Cl → CSC[Si](C)(C)Cl.[C-]#[N+]O: 61
C#CC[Si](C)(C)Cl.C#[N+][O-] → C#CC[Si](C)(C)Cl.[C-]#[N+]O: 61
C#[N+][O-].CN(C)C[Si](C)(C)Cl → CN(C)C[Si](C)(C)Cl.[C-]#[N+]O: 61
C=CC(=C)OC.C[Si](C)(Cl)CC=O → C=CC(=C)OC.C[Si](C)(Cl)/C=C\O: 27
C#[N+][O-].C[Si](C)(Cl)CCO → C[Si](C)(Cl)CCO.[C-]#[N+]O: 61
C#[N+][O-].C[Si](C)(Cl)CCCl → C[Si](C)(Cl)CCCl.[C-]#[N+]O: 61
C=C(C)C[Si](C)(C)Cl.c1ccoc1 → CC(C)=C[Si](C)(C)Cl.c1ccoc1: -1
C=C1CSC1.C=CPC(=O)Cl → C=C/P=C(/O)Cl.C=C1CSC1: 59
CCC1N=C1P.NNC(=O)F → CCC1N=C1P.N/N=C(\O)F: 68